Substituent effects on [R]c1ccco1 with nitric acid ([3+2] cycloaddition), calculated (electronic energies, gas phase; relative to separate molecules; lowest routes found; from a machine-learned potential, ±0.8 kcal/mol)

R = 2-hydroxyethyl: O=[N+]([O-])O.OCCc1ccco1 → OCC[C@@]12OC=C[C@@H]1ON(O)O2

barrier, kcal/mol
O=[N+]([O-])O.c1ccoc1 → ON1O[C@@H]2OC=C[C@@H]2O1: 35
FCc1ccco1.O=[N+]([O-])O → ON1O[C@@H]2C=CO[C@]2(CF)O1: 36
O=[N+]([O-])O.OCCc1ccco1 → OCC[C@@]12OC=C[C@@H]1ON(O)O2: 37
O=[N+]([O-])O.O=[N+]([O-])c1ccco1 → O=[N+]([O-])[C@@]12OC=C[C@@H]1ON(O)O2: 39
C#Cc1ccco1.O=[N+]([O-])O → C#C[C@@]12OC=C[C@@H]1ON(O)O2: 39